Isomers, calculated energies in kcal/mol (gas phase, electronic energies; best shapes found; from a machine-learned potential, ±0.6 kcal/mol)

CC1(S)BOCCCO1  0.0
C=C(S)BOCCCO  4.1
CC(=S)BOCCCO  5.6
C=CCOC(C)(S)BO  7.3
CC1(S)[BH-]2OCCC[O+]21  14.0
BOCCCOC(=C)S  24.5